Computed reactions and barriers (gas phase, no zero-point energy; products apart; closed-shell steps only; machine-learned potential, ±0.5 kcal/mol)

F[C@H]1C[C@H]1[CH2:3][CH2:2][F:1] → F[C@H]1C[C@H]1[CH:3]=[CH2:2].[FH:1] (loss of hydrogen fluoride): broken F1–C2, C3–H4; formed F1–H4; barrier 63 kcal/mol, ΔE = 13 kcal/mol

FC[CH2:1][C@H:2]1[C@@H](F)[CH2:3]1 → FC/[CH:1]=[CH:2]/C(F)[CH3:3] (rearrangement): broken C1–H4, C2–C3; formed C3–H4; barrier 72 kcal/mol, ΔE = -10 kcal/mol

FC[CH2:1][C@H:2]1[C@@H](F)[CH2:3]1 → FC/[CH:1]=[CH:2]\C(F)[CH3:3] (rearrangement): broken C1–H4, C2–C3; formed C3–H4; barrier 73 kcal/mol, ΔE = -8 kcal/mol

FCC[C@@H:1]1[CH2:2][C@@H:3]1F → FCC[C:1](=[CH2:2])[CH2:3]F (rearrangement): broken C1–H4, C2–C3; formed C3–H4; barrier 75 kcal/mol, ΔE = -8 kcal/mol

FCC[C@@H]1[CH2:1][C@@H:2]1[F:3] → FCCC1[CH:1]=[CH:2]1.[FH:3] (loss of hydrogen fluoride): broken C1–H4, C2–F3; formed F3–H4; barrier 79 kcal/mol, ΔE = 37 kcal/mol

FCC[C@@H:1]1C[C@@H:2]1[F:3] → FCC[C:1]1([F:3])C[CH2:2]1 (rearrangement): broken C1–H4, C2–F3; formed C1–F3, C2–H4; barrier 106 kcal/mol, ΔE = -3 kcal/mol